[1,4] hydrogen shift: 12 computed examples (gas phase, electronic energies; closed-shell steps only)

reaction energy in kJ/mol
C=C(CN)[SiH2]N=O → C=C(C=[NH2+])[SiH2]N[O-]: 28 ± 9
CC1=CB(N(C)O)CS1 → CC1=[S+]CB(N(C)[O-])C1: 209 ± 9
C=C(O)N(S)COC#CO → C/C(O)=[N+](\[S-])COC#CO: -20 ± 3
NN1C=CCCC1=O → N=[N+]1[CH-]CCCC1=O: 122 ± 2
OC1=CCC1C=C=S → [OH+]=C1C=CC1/C=C/[S-]: 137 ± 9
C#C/N=C(/CNS)C(=C)Cl → C#C[N-]C(/C=[NH+]/S)=C(/C)Cl: 89 ± 9
CC(=N)C1=NCOC(C)C1 → C=C([NH-])C1=[NH+]COC(C)C1: 213 ± 3
C=NC(=C/Cl)/N=C/C → C=N/C(CCl)=N\[C]C: 113 ± 2
C=C(C)NCC → C[CH-][NH+]=C(C)C: 136 ± 2
CCC(C)(CS)SC → CCC(C)(C[S-])[SH+]C: 187 ± 2
C=C(F)N(O)/C=C\F → C/C(F)=[N+]([O-])/C=C\F: -1 ± 2
COC(=N)/C(O)=C(/N)C(C)Cl → CO/C(N)=C(/[O-])C(=[NH2+])C(C)Cl: 74 ± 3